Loss of methane, calculated (gas phase, no zero-point energy; products apart; closed-shell steps only; machine-learned potential)

barrier, reaction energy in eV
CO[C@@]1(C)C=C1[C@H](C)N → C.COC1=CC/1=C(/C)N: 3.89 ± 0.03, 1.17 ± 0.03
CN/C(C)=N/C(C)(O)O → C.C=C(N=C(O)O)NC: 3.25 ± 0.03, 0.65 ± 0.03
COCC(C)(Br)C[SiH3] → C.CC(Br)(C=O)C[SiH3]: 3.94 ± 0.09, 0.02 ± 0.02
CC(C)C=O → C.CC=C=O: 3.92 ± 0.09, 0.91 ± 0.01
CC(C)(C[SiH3])CCO → C.C/C(=C\[SiH3])CCO: 4.61 ± 0.02, 0.79 ± 0.02
C=C=COC(C)O → C.C=C=COC=O: 3.76 ± 0.01, 0.14 ± 0.01
COCC(C)(Br)C[SiH3] → C.CC1(Br)CO[SiH2]C1: 3.09 ± 0.03, -1.57 ± 0.02
C[C@@H]1CO[C@@](C)(N)[C@H](C)C1 → C.C[C@@H]1COC(=N)[C@H](C)C1: 4.05 ± 0.03, 0.53 ± 0.03
C=NS/C(O)=N/C(=C)C → C.C=C=NC(=O)SN=C: 2.88 ± 0.03, 0.86 ± 0.03
COC1=NC[C@@](C)(O)[C@@H](N)S1 → C.COC1=NCC(=O)C(N)S1: 3.93 ± 0.03, 0.60 ± 0.03
CP12=C(CBr)C1N2 → BrCC1=P2=NC12.C: 3.27 ± 0.02, 2.22 ± 0.02
CB(N)[C@@H](C)[C@H](C)F → C.C[C@H](F)[C@H](C)B=N: 3.52 ± 0.03, 1.44 ± 0.02
C=NC(C)(N)C=C=N → C.C=NC(=N)C=C=N: 4.28 ± 0.03, 0.46 ± 0.02
C[Si](C)(C)C=O → C.C[Si](C)=C=O: 3.94 ± 0.02, 1.59 ± 0.02
CO[C@@H](B(N)O)[C@@](C)(O)F → C.COC(B(N)O)C(=O)F: 3.96 ± 0.03, 0.15 ± 0.03
C=C(C)[C@@]([SiH3])(Cl)[C@@H](C)N → C.C=C(C)C([SiH3])(Cl)C=N: 3.76 ± 0.09, 0.68 ± 0.03
CCS/C(=C/O)SC → C.CCSC(=S)C=O: 2.58 ± 0.02, 0.08 ± 0.02